[R]C=CC(=O)OC with phosphaethene (addition): computed barriers against R (gas phase, no zero-point energy; relative to separate molecules; lowest routes found; machine-learned potential, ±0.03 eV)

R = silyl: C=P.COC(=O)/C=C/[SiH3] → COC(=C=C[SiH3])OPC

R,barrier / eV,reaction energy / eV
cyano,1.79,+0.43
carbamoyl,1.80,+0.37
acetoxy,1.83,+0.45
silyl,1.85,+0.40
H,1.88,+0.42
cyclobutyl,1.99,+0.45